Loss of methane, calculated reaction energy and barrier (electronic energies, gas phase; products apart; closed-shell steps only; machine-learned potential)

reaction energy, barrier in kcal/mol
CCOC(C)(O)N(C)C → C.CCOC(=O)N(C)C: -14.3 ± 0.6, 65.2 ± 0.6
CC12CCSC1=CNO2 → C.c1noc2c1SCC2: -6.7 ± 0.6, 66.3 ± 0.6
CC1N=C(C#N)C[SiH2]1 → C.N#CC1=C[SiH2]C=N1: 22.6 ± 0.6, 75.3 ± 0.6
CC1(Cl)OCC=C1O → C.Oc1ccoc1Cl: 14.6 ± 0.6, 80.3 ± 0.6
C[C@@H]1CNC[C@@]12C[C@H]2CN → C.NC[C@@H]1C[C@]12C=CNC2: 14.5 ± 0.7, 90.5 ± 2.1
C=C(O)C(C)(O)COS → C.C=C(O)C(=O)COS: 10.9 ± 0.6, 100.7 ± 0.6